Isomers by computed energy, kcal/mol (electronic energies, gas phase; best shapes found; ±0.8 kcal/mol)

| isomer | energy |
|---|---|
| CCC(Cl)/C=C(F)\C=C(/C)O | 0.0 |
| CC/C(Cl)=C/C(F)=C\C(C)O | 6.7 |
| CC[C@]1(Cl)C=C(F)[C@@H]1[C@@H](C)O | 13.7 |
| CC(O)C/C(F)=C/C1(Cl)CC1 | 15.5 |